Partners for C#CCC1=CC(=O)C=CC1=O: lowest calculated barriers found (electronic energies, gas phase; relative to separate molecules; from a machine-learned potential, ±0.8 kcal/mol)

- vinyl alcohol → C#CCC1=CC(O)(CC=O)C=CC1=O (barrier 14 kcal/mol, reaction energy -20 kcal/mol)
- hydrogen bromide → C#CCC1=CC(O)(Br)C=CC1=O (barrier 18 kcal/mol, reaction energy -5 kcal/mol)
- hydroxyborane → C#CCC1(BO)CC(=O)C=CC1=O (barrier 19 kcal/mol, reaction energy -30 kcal/mol)
- hydrogen chloride → C#CCC1=CC(=O)C=CC1(O)Cl (barrier 24 kcal/mol, reaction energy -5 kcal/mol)
- hydrogen cyanide → N=CC=C=CC1=CC(=O)C=CC1=O (barrier 32 kcal/mol, reaction energy -16 kcal/mol)
- formic acid → O=CO/C=C/CC1=CC(=O)C=CC1=O (barrier 35 kcal/mol, reaction energy -26 kcal/mol)